Calculated reaction path (gas phase, electronic energies; from a machine-learned potential, ±0.5 kcal/mol)

FC(F)(F)OC1C=CCC1 → C1=CCC=C1.OC(F)(F)F

Start (Å)
C 1.1 -1.1 -1.3
C 0.4 -0.0 -1.5
C -0.5 0.3 -0.3
C -0.4 -1.0 0.5
C 0.8 -1.8 -0.0
O 0.2 1.4 0.4
C -0.7 2.1 1.1
F -1.4 1.4 2.0
F 0.0 3.0 1.8
F -1.6 2.8 0.3
H 1.8 -1.5 -2.1
H 0.4 0.7 -2.3
H -1.5 0.6 -0.5
H -0.4 -0.9 1.6
H -1.3 -1.6 0.3
H 0.7 -2.9 -0.2
H 1.7 -1.7 0.6

Saddle point (Å), 47.9 kcal/mol above the start
C 0.7 -1.0 -1.5
C -0.1 0.1 -1.8
C -1.0 0.2 -0.8
C -1.0 -1.0 0.1
C 0.4 -1.5 -0.2
O 1.1 0.9 0.8
C 0.4 1.6 1.6
F -0.2 0.9 2.6
F 1.1 2.5 2.3
F -0.6 2.3 1.1
H 1.6 -1.3 -2.1
H 0.0 0.8 -2.6
H -1.7 1.0 -0.7
H -1.1 -0.7 1.2
H -1.7 -1.7 -0.2
H 0.6 -2.6 -0.0
H 1.0 -0.8 0.5

Product (Å), 5.4 kcal/mol from the start
C 0.5 -0.9 -1.5
C -0.5 0.2 -1.9
C -1.5 0.2 -1.1
C -1.4 -0.9 -0.1
C -0.1 -1.5 -0.4
O 1.9 0.6 1.0
C 1.1 1.2 1.9
F 0.5 0.3 2.7
F 1.9 2.0 2.7
F 0.2 2.0 1.4
H 1.4 -1.1 -2.0
H -0.3 0.9 -2.7
H -2.4 0.9 -1.1
H -1.4 -0.5 1.0
H -2.2 -1.6 -0.1
H 0.4 -2.3 0.1
H 1.4 0.1 0.4

Bond lengths, start to saddle to product (Å; atoms in order): C3–O6 1.46, 2.75, 4.03; C5–H17 1.09, 1.14, 2.27; O6–H17 3.43, 1.76, 0.97


COC1(C(C)O)CCC1 → C=C.C=C(OC)C(C)O (retro-[2+2] cycloaddition)

Start (Å)
C -1.3 -0.5 2.2
O -0.4 -1.2 1.3
C -0.1 -0.4 0.1
C 0.8 0.8 0.6
C 1.4 1.6 -0.6
O 1.9 0.3 1.3
C 0.5 -1.3 -1.0
C -0.5 -0.5 -2.0
C -1.3 0.0 -0.8
H -2.2 -0.1 1.7
H -1.6 -1.3 2.9
H -0.8 0.3 2.7
H 0.2 1.4 1.2
H 2.0 1.0 -1.2
H 0.6 2.1 -1.1
H 2.0 2.4 -0.1
H 1.5 -0.5 1.8
H 0.2 -2.3 -0.8
H 1.5 -1.2 -1.2
H 0.0 0.2 -2.6
H -1.0 -1.2 -2.7
H -1.5 1.1 -0.8
H -2.1 -0.6 -0.6

Saddle point (Å), 72.3 kcal/mol above the start
C -1.5 -0.4 2.4
O -0.6 -0.9 1.4
C -0.3 0.0 0.4
C 0.7 1.0 0.7
C 1.2 1.9 -0.5
O 1.9 0.4 1.3
C 0.7 -1.9 -1.5
C -0.2 -0.8 -2.0
C -1.0 -0.2 -0.9
H -2.4 -0.1 1.9
H -1.6 -1.2 3.1
H -1.0 0.5 2.9
H 0.3 1.7 1.5
H 1.7 1.2 -1.2
H 0.4 2.4 -1.0
H 2.0 2.6 -0.1
H 1.5 -0.4 1.7
H 0.2 -2.8 -1.2
H 1.7 -1.8 -1.3
H 0.4 -0.0 -2.5
H -0.9 -1.2 -2.8
H -1.5 0.8 -1.3
H -1.9 -0.8 -0.7

Product (Å), 23.5 kcal/mol from the start
C -1.1 -0.1 2.6
O -0.5 -0.5 1.3
C -0.6 0.5 0.3
C 0.6 1.4 0.3
C 0.6 2.3 -0.8
O 1.8 0.6 0.3
C 0.3 -2.8 -1.2
C 1.2 -2.2 -1.9
C -1.6 0.4 -0.5
H -2.2 0.1 2.4
H -0.9 -0.9 3.3
H -0.7 0.9 2.9
H 0.6 2.0 1.3
H 0.6 1.8 -1.8
H -0.2 3.0 -0.8
H 1.5 2.9 -0.8
H 1.6 -0.1 0.9
H -0.0 -3.8 -1.5
H -0.1 -2.4 -0.2
H 1.5 -1.2 -1.6
H 1.6 -2.6 -2.8
H -1.7 1.1 -1.3
H -2.4 -0.3 -0.4

Changing bonds at start, saddle and product (Å; atoms numbered as listed): C3–C7 1.54, 2.89, 3.75; C8–C9 1.55, 1.55, 4.06


CO/C=[O+]\[O-] → COOC=O ([1,4] shift of a group)

Start (Å)
C -1.1 -0.2 -0.7
O -0.8 0.8 -1.4
O 0.4 1.6 -1.1
O -0.5 -0.7 0.3
C 0.8 -0.3 0.8
H -2.0 -0.7 -1.0
H 1.0 -1.0 1.6
H 1.6 -0.3 0.1
H 0.7 0.7 1.2

Saddle point (Å), 26.3 kcal/mol above the start
C -1.3 0.3 -0.5
O -0.5 1.0 -1.3
O 0.8 0.4 -1.2
O -0.9 -0.6 0.2
C 0.9 -0.4 0.7
H -2.3 0.7 -0.6
H 1.3 0.6 0.9
H 1.6 -1.1 0.2
H 0.5 -0.8 1.6

Product (Å), -42.9 kcal/mol from the start
C -1.6 -0.1 -0.3
O -0.6 0.6 -0.8
O 0.6 -0.2 -0.9
O -1.6 -1.1 0.2
C 1.3 0.0 0.3
H -2.5 0.6 -0.3
H 1.6 1.1 0.4
H 2.2 -0.6 0.2
H 0.8 -0.4 1.2

Changing bonds at start, saddle and product (Å; atoms numbered as listed): O4–C5 1.46, 1.94, 3.12; O3–C5 2.67, 2.11, 1.42